Addition: 15 computed examples (gas phase, electronic energies; relative to separate molecules; closed-shell steps only)

barrier, reaction energy in eV
FC1=CCC1S.O/C=C/CBr → O=C[C@H](CBr)[C@@]1(F)CC[C@H]1S: 1.32 ± 0.03, -1.55 ± 0.03
CC1=NOCN1.N=C1OCO1 → C=C1NCON1C1(N)OCO1: 1.80 ± 0.03, 0.32 ± 0.03
NC1=CC(Cl)C1.O=C1CC(S)O1 → O[C@]1(NC2=C[C@@H](Cl)C2)C[C@H](S)O1: 1.93 ± 0.04, -0.03 ± 0.04
C=NC(=S)Cl.N=C1C=CC1Br → N=C1C(C/N=C(\S)Cl)=CC1Br: 1.06 ± 0.03, -1.05 ± 0.03
C/N=C1\SC1=S.N=C=C(O)Br → C/N=C1\S[C@H]1S[C@@](O)(Br)C#N: 0.53 ± 0.03, -2.13 ± 0.03
CN(N)CCS.N=CO/N=C\F → CN(N)CCSC(N)O/N=C\F: 1.47 ± 0.04, -0.54 ± 0.04
N#CNO.OC1C=C1CBr → N=C(NO)OC1C=C1CBr: 2.01 ± 0.03, -1.15 ± 0.03
N#CC1=CCS1.NOC(=S)Cl → N#C[C@]1(S[C@H](Cl)ON)C=CS1: 1.80 ± 0.03, -0.29 ± 0.03
C=C(C)P(C)Cl.NC(O)=C=CO → CC(C/C(C=O)=C(/N)O)P(C)Cl: 0.87 ± 0.04, -2.47 ± 0.04
C/C=C(\F)Cl.C=CC(P)CBr → C=C[C@](F)(Cl)[C@@H](C)[C@@H](P)CBr: 1.81 ± 0.03, -1.03 ± 0.03
B[C@@]12C[C@@H]1C2.O=CCC(=O)F → O=C(F)CCOB[C@@]12C[C@@H]1C2: 0.31 ± 0.03, -2.39 ± 0.03
N=C(N)C(=O)F.S=NC#CS → N=C(N)C(O)(F)C([S-])=C=[N+]=S: -0.08 ± 0.09, -1.71 ± 0.09
CS/C=C(\C)O.OC=C=CS → CS[C@H](C(C)=O)[C@@H](O)/C=C\S: 0.82 ± 0.03, -2.03 ± 0.03
BC(=C)C#CO.O=C1CN1CCl → BC(=C)C(=C=O)C1(O)CN1CCl: 0.62 ± 0.04, -2.22 ± 0.04
C#CCC(=N)O.C=COCCP → C=COCCPC(=C)CC(=N)O: 2.38 ± 0.04, -1.65 ± 0.04